Calculated reactions and barriers (electronic energies, gas phase; reactants and products apart; closed-shell steps only; from a machine-learned potential)

COC1=C[CH2:1][C:2](=O)[S:3]1>>COC(C=[CH2:1])=[S:3].[O+]#[C-:2]
broken C1-C2, C2-S3
Ea = 41 ± 1 kcal/mol, energy change 15 ± 1 kcal/mol

COC1=C[CH2:1][C:2](=O)[S:3]1>>COC(/C=[CH:1]\[CH:2]=O)=[S:3]
broken C1-H4, C2-S3; formed C2-H4
Ea = 52 ± 1 kcal/mol, energy change 16 ± 1 kcal/mol

COC1=[CH:1][CH2:2][C:3](=O)[S:4]1>>COC([CH2:1][CH:2]=[C:3]=O)=[S:4]
broken C2-H5, C3-S4; formed C1-H5
Ea = 56 ± 1 kcal/mol, energy change 16 ± 1 kcal/mol

O=C1C[CH:3]=C([O:2][CH3:1])S1>>O=C1C[CH:3]([CH3:1])C(=[O:2])S1
broken C1-O2; formed C1-C3
Ea = 70 ± 2 kcal/mol, energy change -28 ± 1 kcal/mol

COC1=C[CH2:1]C(=[O:2])S1>>COc1c[cH:1]c([OH:2])s1
broken C1-H3; formed O2-H3
Ea = 75 ± 1 kcal/mol, energy change 9 ± 1 kcal/mol

C#CCN=[C:1]=[S:2].C[SH:3]>>C#CC/N=[C:1](/[SH:2])[S:3]C
broken S3-H4; formed C1-S3, S2-H4
Ea = 30 ± 1 kcal/mol, energy change -5 ± 1 kcal/mol

C#CC[N:1]=[C:2]=S.C[SH:3]>>C#CC[NH:1][C:2](=S)[S:3]C
broken S3-H4; formed N1-H4, C2-S3
Ea = 30 ± 1 kcal/mol, energy change -21 ± 1 kcal/mol

C[SH:3].S=C=NC[C:1]#[CH:2]>>C[S:3][C:1](CN=C=S)=[CH2:2]
broken S3-H4; formed C1-S3, C2-H4
Ea = 55 ± 1 kcal/mol, energy change -41 ± 1 kcal/mol

C[CH:2]=[C:3]=CNN.SC1([SH:1])CNC1>>C[CH2:2]/[C:3](=C/NN)[S:1]C1(S)CNC1
broken S1-H4; formed S1-C3, H4-C2
Ea = 49 ± 1 kcal/mol, energy change -38 ± 1 kcal/mol

CC=[C:2]=[CH:3]NN.SC1([SH:1])CNC1>>C/C=[C:2](/[S:1]C1(S)CNC1)[CH2:3]NN
broken S1-H4; formed S1-C2, H4-C3
Ea = 52 ± 1 kcal/mol, energy change -33 ± 1 kcal/mol

C=CC[CH2:1]N=C=S.CN(C)[CH:3]=[CH2:2]>>C=CC[C@@H:1](N=C=S)[C@H:3](N(C)C)[CH3:2]
broken C1-H4; formed C1-C3, H4-C2
Ea = 50 ± 1 kcal/mol, energy change -20 ± 1 kcal/mol

CSC[N:1]=[C:2]=S.[OH2:3]>>CSC[NH:1][C:2](=S)[OH:3]
broken O3-H4; formed N1-H4, C2-O3
Ea = 41 ± 1 kcal/mol, energy change -18 ± 1 kcal/mol

CSCN=[C:1]=[S:2].[OH2:3]>>CSC/N=[C:1](/[SH:2])[OH:3]
broken O3-H4; formed C1-O3, S2-H4
Ea = 43 ± 1 kcal/mol, energy change -3 ± 1 kcal/mol

C[C:1]1=[N:2][C:3][O:4][CH2:5][O:6]1>>C[C:1]#[N:2].[C-:3]#[O+:4].[CH2:5]=[O:6]
broken C1-O6, N2-C3, O4-C5
Ea = 28 ± 1 kcal/mol, energy change -33 ± 1 kcal/mol

CC1=N[C:1]O[CH2:2]O1>>CC1=N[C@@H:1]2O[C@@H:2]2O1
broken C2-H3; formed C1-C2, C1-H3
Ea = 32 ± 1 kcal/mol, energy change -37 ± 1 kcal/mol